Computed reactions, easiest found (gas phase, electronic energies; reactants and products apart; from a machine-learned potential, ±0.02 eV)

From CC=C=C(C)N=C=O

| product | barrier (eV) | reaction energy (eV) |
|---|---|---|
| C/C=C1/C(=O)N=C1C | 1.41 | -0.01 |
| C=C=C=CC.N#CO | 2.90 | 2.23 |
| C=CC#CC.N=C=O | 2.98 | 0.70 |
| CC1=CC(C)=NC1=O | 3.00 | -0.97 |
| C=CC1=C(C)N1C=O | 3.11 | 2.28 |
| C/C(=N/C=O)C1=CC1 | 3.12 | 1.43 |
| C#C/C(C)=N\C(C)=O | 3.57 | 0.46 |
| CC#CC1(C)NC1=O | 4.21 | 1.40 |

* * *

From CC1(C)NC1S.O=C1NOC1S

| product | barrier (eV) | reaction energy (eV) |
|---|---|---|
| CC1(C)N[C@H]1S[C@@]1(O)NO[C@@H]1S | 1.56 | -0.34 |
| CC1(C)NO[C@H](S)C(=O)N[C@H]1S | 1.98 | -2.16 |

* * *

From N[Si@]1(C(F)=S)[C@H]2C[C@H]21

| product | barrier (eV) | reaction energy (eV) |
|---|---|---|
| N[Si@]1(F)C(=S)[C@H]2C[C@H]21 | 0.79 | -2.90 |
| F[C@]1(S)N[Si@@]12[C@H]1C[C@H]12 | 2.87 | 1.55 |